Computed reactions, easiest found (electronic energies, gas phase; closed-shell steps only; ±0.7 kcal/mol)

Reactions of CN(N)C1CCC(C)(C)N1

| product | barrier (kcal/mol) | reaction energy (kcal/mol) |
|---|---|---|
| [CH2-][NH+](N)C1CCC(C)(C)N1 | 80.5 | 53.0 |